Loss of hydrogen sulfide, calculated barrier and reaction energy (electronic energies, gas phase; products apart; closed-shell steps only)

barrier, reaction energy in eV
- CC/C(O)=N/CS → C=NC(=O)CC.S: 1.23 ± 0.02, 0.68 ± 0.02
- FC(F)CC(=S)S → FC(F)C=C=S.S: 3.18 ± 0.02, 1.33 ± 0.02
- C[C@]1(N(O)S)C[C@H]2[C@@H]1C2(Cl)Cl → C[C@]1(N=O)C[C@H]2[C@@H]1C2(Cl)Cl.S: 2.28 ± 0.09, 0.54 ± 0.03
- C=C(S)NC(C)(C)CP → C=C=NC(C)(C)CP.S: 2.80 ± 0.03, 0.93 ± 0.03
- CCN=C=CC(=O)S → CCN=C=C=C=O.S: 2.52 ± 0.02, 1.12 ± 0.02
- C[C@H](Cl)[C@H](F)[C@](N)(O)S → C[C@H](Cl)[C@H](F)C(=N)O.S: 1.63 ± 0.03, 0.40 ± 0.03
- CC(C)(C=O)N(C=O)CCS → C=CN(C=O)C(C)(C)C=O.S: 3.35 ± 0.04, 0.85 ± 0.03
- CC(=S)S → C=C=S.S: 3.12 ± 0.01, 1.32 ± 0.01
- CC/C(C)=C(/N)CS → C=C(N)C(=C)CC.S: 2.83 ± 0.03, 0.82 ± 0.02
- C[C@H](S)[C@](C)(P)C#CP → C=CC(C)(P)C#CP.S: 3.04 ± 0.03, 0.93 ± 0.03
- C[C@H](OCO)[C@H](S)P(C)S → CC(C=P(C)=S)OCO.S: 2.03 ± 0.03, 0.88 ± 0.03
- CCN1OCC1(C)S → CCN1OC=C1C.S: 2.05 ± 0.03, 0.95 ± 0.02